Calculated reactions and barriers (gas phase, no zero-point energy; reactants and products apart; closed-shell steps only)

reactant: [PH3:3].c1ccc(C[C:1]#[N:2])cc1
product: c1ccc(C[C:1](=[NH:2])[PH2:3])cc1
bonds: broken P3-H4; formed C1-P3, N2-H4
barrier: 64.3 ± 2.1 kcal/mol
reaction energy: -6.0 ± 0.7 kcal/mol

reactant: C([CH2:1]c1ccccc1)#[N:2].P
product: C(=[CH:1]c1ccccc1)=[NH:2].P
bonds: broken C1-H3; formed N2-H3
barrier: 68.1 ± 0.7 kcal/mol
reaction energy: 22.7 ± 0.7 kcal/mol

---

reactant: CCC1(C(C)=O)N[NH:3][CH2:2][NH:1]1
product: CCC(N[NH2:3])(C(C)=O)[N:1]=[CH2:2]
bonds: broken N1-H4, C2-N3; formed N3-H4
barrier: 61.7 ± 0.7 kcal/mol
reaction energy: 10.7 ± 0.7 kcal/mol

reactant: CC[C:1]1(C(C)=O)[NH:2]CN[NH:3]1
product: CC/[C:1](C(C)=O)=[N:3]/NC[NH2:2]
bonds: broken C1-N2, N3-H4; formed N2-H4
barrier: 63.9 ± 0.7 kcal/mol
reaction energy: -1.6 ± 0.7 kcal/mol

reactant: CCC1(C([CH3:1])=[O:2])NCNN1
product: CCC1(C(=[CH2:1])[OH:2])NCNN1
bonds: broken C1-H3; formed O2-H3
barrier: 70.2 ± 0.7 kcal/mol
reaction energy: 8.1 ± 0.7 kcal/mol

reactant: CCC1([C:1](C)=[O:2])NC[NH:3]N1
product: CC[C@]12NC[N:3](N1)[C@:1]2(C)[OH:2]
bonds: broken N3-H4; formed C1-N3, O2-H4
barrier: 72.2 ± 0.7 kcal/mol
reaction energy: 22.8 ± 0.7 kcal/mol

---

reactant: Clc1ccc(C[C:1]#[N:2])cc1.N[OH:3]
product: N[O:3][C:1](Cc1ccc(Cl)cc1)=[NH:2]
bonds: broken O3-H4; formed C1-O3, N2-H4
barrier: 51.2 ± 0.8 kcal/mol
reaction energy: -12.5 ± 0.8 kcal/mol

reactant: N#CC[c:1]1ccc(Cl)c[cH:2]1.O[NH2:3]
product: N#CC[C@@H:1]1C=CC(Cl)=C[C@H:2]1[NH:3]O
bonds: broken N3-H4; formed C1-H4, C2-N3
barrier: 63.5 ± 0.9 kcal/mol
reaction energy: 12.1 ± 0.8 kcal/mol

reactant: N#CC[c:1]1ccc(Cl)c[cH:2]1.O[NH2:3]
product: N#CC[C:1]1([NH:3]O)C=CC(Cl)=C[CH2:2]1
bonds: broken N3-H4; formed C1-N3, C2-H4
barrier: 67.8 ± 0.8 kcal/mol
reaction energy: 11.0 ± 0.8 kcal/mol

---

reactant: C1=[CH:3]C[CH:4]=C1.FC(F)(F)C[C:1]#[N:2]
product: FC(F)(F)C[C:1]1=[N:2][C@@H:4]2C=C[C@H:3]1C2
bonds: formed C1-C3, N2-C4
barrier: 24.8 ± 0.8 kcal/mol
reaction energy: -6.7 ± 0.8 kcal/mol

reactant: C1=C[CH:4]=[CH:3]C1.FC(F)(F)[CH2:1]C#[N:2]
product: FC(F)(F)[CH:1]=C=[N:2][CH:4]1C=CC[CH2:3]1
bonds: broken C1-H5; formed N2-C4, H5-C3
barrier: 38.1 ± 0.8 kcal/mol
reaction energy: 7.2 ± 0.8 kcal/mol

reactant: C1=[CH:2]C[CH:3]=C1.N#C[CH2:1]C(F)(F)F
product: N#C[C@H:1](C(F)(F)F)[C@H:2]1C=C[CH2:3]C1
bonds: broken C1-H4; formed C1-C2, H4-C3
barrier: 48.4 ± 0.9 kcal/mol
reaction energy: -19.8 ± 0.8 kcal/mol

---

reactant: CCN[C:1]1=CC(OC)=C(C)[CH2:2]1
product: CCN[CH:1]1C=C(OC)C(C)=[CH:2]1
bonds: broken C2-H3; formed C1-H3
barrier: 37.2 ± 0.8 kcal/mol
reaction energy: 3.6 ± 0.8 kcal/mol

reactant: COC1=[C:3](C)CC([NH:2][CH2:1]C)=C1
product: COC1=CC(=[NH:2])C[C:3]1(C)[CH2:1]C
bonds: broken C1-N2; formed C1-C3
barrier: 67.5 ± 2.1 kcal/mol
reaction energy: -15.5 ± 0.8 kcal/mol

---

reactant: [SiH3]N1C[C:2]1([OH:1])[Br:3]
product: [BrH:3].[SiH3]N1C[C:2]1=[O:1]
bonds: broken O1-H4, C2-Br3; formed Br3-H4
barrier: 22.0 ± 0.5 kcal/mol
reaction energy: 8.6 ± 0.5 kcal/mol

reactant: [SiH3][N:3]1C[C:2]1(Br)[OH:1]
product: [SiH3][NH:3]C[C:2](Br)=[O:1]
bonds: broken O1-H4, C2-N3; formed N3-H4
barrier: 39.4 ± 0.4 kcal/mol
reaction energy: -29.4 ± 0.4 kcal/mol

reactant: O[C:1]1([Br:2])[CH2:3][N:4]1[SiH3]
product: O/[C:1]([CH2:3][Br:2])=[N:4]/[SiH3]
bonds: broken C1-Br2, C3-N4; formed Br2-C3
barrier: 40.0 ± 0.4 kcal/mol
reaction energy: -28.8 ± 0.4 kcal/mol

reactant: Br[C:2]1([OH:1])C[N:3]1[SiH3:4]
product: Br[C:2]1=[N:3]C1.[OH:1][SiH3:4]
bonds: broken O1-C2, N3-Si4; formed O1-Si4
barrier: 43.1 ± 0.4 kcal/mol
reaction energy: 14.5 ± 0.4 kcal/mol

reactant: O[C:1]1(Br)N([SiH3])[CH2:2]1
product: O/[C:1](Br)=[N+](/[SiH3])[CH2-:2]
bonds: broken C1-C2
barrier: 49.2 ± 0.4 kcal/mol
reaction energy: 27.8 ± 0.5 kcal/mol